Computed reactions and their energies (gas phase, electronic energies; reactants and products apart; closed-shell steps only)

reaction, reaction energy (kJ/mol)
CN[Si]1(C)CC1 -> C=C[SiH](C)NC | -40 ± 2
CN[Si]1(C)CC1 -> CC/[Si](C)=N/C | 32 ± 2
CN[Si]1(C)CC1 -> [CH2-][Si]1([NH2+]C)CC1 | 227 ± 2
CN[Si]1(C)CC1 -> C=[Si](CC)NC | 36 ± 2
CN[Si]1(C)CC1 -> CC[Si]1(C)CN1 | 7 ± 2
CN[Si]1(C)CC1 -> C/C=[Si](\C)NC | 39 ± 2
CN[Si]1(C)CC1 -> C=N.C[SiH]1CC1 | 173 ± 2
CN([SiH2-])C=[NH2+].CSC1(C)CC1 -> CS[C@]1(C)CC[SiH2]N(C)[C@H]1N | -273 ± 3
C=CC(OC)C(=O)SCO -> C=CC(OC)C(O)=S.C=O | 108 ± 3
C=CC(OC)C(=O)SCO -> C=CC(OC)C(=O)S.C=O | 94 ± 3
C=CC(OC)C(=O)SCO -> COC1CCOCSC1=O | -26 ± 3
C=CC(OC)C(=O)SCO -> C=CC(=C=O)OC.OCS | 175 ± 3
CCC(C)(OC)C(=S)Br -> C=O.CC/C(C)=C(/S)Br | 61 ± 3
CCC(C)(OC)C(=S)Br -> C=O.CC/C(C)=C(\S)Br | 59 ± 3
CCC(C)(OC)C(=S)Br -> C=C.CO/C(C)=C(/S)Br | 131 ± 3
CCC(C)(OC)C(=S)Br -> C=C.CO/C(C)=C(\S)Br | 131 ± 3
CCC(C)(OC)C(=S)Br -> C=C(CC)C(=S)Br.CO | 65 ± 3
CCC(C)(OC)C(=S)Br -> C/C=C(\C)C(=S)Br.CO | 61 ± 3
O=C=CN([SiH3])C/N=C/S -> O=C=CN([SiH3])CNC=S | -41 ± 3
O=C=CN([SiH3])C/N=C/S -> C=NC(S)C(=O)/C=N\[SiH3] | -19 ± 3
NC1CCC1(Cl)Cl -> Cl.NC1CC=C1Cl | 96 ± 2
NC1CCC1(Cl)Cl -> Cl.NC1=C(Cl)CC1 | 67 ± 2
NC1CCC1(Cl)Cl -> N=CCCC(Cl)Cl | -19 ± 2
NC1CCC1(Cl)Cl -> CCC(Cl)(Cl)C=N | -15 ± 2
NC1CCC1(Cl)Cl -> N[C@H]1C[C@]1(Cl)CCl | 33 ± 2
NC1CCC1(Cl)Cl -> C=CC(Cl)(Cl)CN | 8 ± 2
NC1CCC1(Cl)Cl -> ClC1(Cl)C=CC1.N | 104 ± 2
CCN1CC(=S)NCC1(C)F -> CCN1CC(=S)NC=C1C.F | 51 ± 3
CCN1CC(=S)NCC1(C)F -> CCN1CC(S)=NCC1(C)F | 39 ± 3
CCN1CC(=S)NCC1(C)F -> C=C(F)CNC(=S)CNCC | 83 ± 3
CCN1CC(=S)NCC1(C)F -> CCN(CC=S)C(C)(F)C=N | 147 ± 3
CCN1CC(=S)NCC1(C)F -> CCN1C=C([S-])[NH2+]CC1(C)F | 130 ± 3
C=CC(N)(N=C)ON -> C=N/C(N)=C/C.N=O | 98 ± 9
C=CC(N)(N=C)ON -> C=N/C(N)=C\C.N=O | 105 ± 2
C=CC(N)(N=C)ON -> C=CC1(N)NCNO1 | -62 ± 2
C=CC(N)(N=C)ON -> NOC1CCN=C1N | -122 ± 2
C=C(CC)C1OCS1 -> C=C(C=O)CC.C=S | 24 ± 3
C=C(CC)C1OCS1 -> C=C(C=S)CC.C=O | 27 ± 2
CC1OBSS1.N=CCF -> CC1OB(NCCF)SS1 | -217 ± 3
C#CC1=C(C)POC1S -> C#C/C(=C\[S-])C(C)=[PH]=[OH+] | 46 ± 3
C#CC1=C(C)POC1S -> C=C=C=C(C)POC=S | 78 ± 3
C#CC1=C(C)POC1S -> C=C=C1C(=C)POC1S | 19 ± 3
C#CC1=C(C)POC1S -> C#C[C@]12S[C@H]1OP[C@@H]2C | 28 ± 3
C#CC1=C(C)POC1S -> C[C@H]1PO[C@@H]2SC=C=C12 | 111 ± 3
C#CC1=C(C)POC1S -> C=C1SC2OPC(C)=C12 | -30 ± 3
C=C(C)CC(CC)[SiH2]C -> C/C=C/[SiH2]C.C=C(C)C | 77 ± 3
C=C(C)CC(CC)[SiH2]C -> C/C=C\[SiH2]C.C=C(C)C | 83 ± 3
C=C(C)CC(CC)[SiH2]C -> CC[C@H]1CC(C)(C)[Si@@H]1C | -24 ± 3
C=C(C)CC(CC)[SiH2]C -> C=C(C)C.CC/C=[SiH]/C | 166 ± 3
C=C(C)CC(CC)[SiH2]C -> C=C(C)C.CC/C=[SiH]\C | 166 ± 3
C=C(C)CC(CC)[SiH2]C -> C[SiH2][C@H]1CCC[C@@H](C)C1 | -87 ± 3